Lowest calculated barriers found (electronic energies, gas phase; products apart; closed-shell steps only; from a machine-learned potential, ±0.5 kcal/mol)

CC(C)=C/C=C(/N)Br
→ Br.CC(C)=CC=C=N: barrier 37.1 kcal/mol, energy change 24.5 kcal/mol  (loss of hydrogen bromide)
→ C=C(C)/C=C\C(N)Br: barrier 45.4 kcal/mol, energy change 7.1 kcal/mol  ([1,5] hydrogen shift)
→ CC1(C)C=CC1(N)Br: barrier 45.5 kcal/mol, energy change 10.2 kcal/mol  (ring closure (ring of 4))
→ CC(C)=CCC(=N)Br: barrier 63.3 kcal/mol, energy change -3.8 kcal/mol  ([1,3] hydrogen shift)
→ CC(C)=C/[C-]=C(/[NH3+])Br: barrier 69.3 kcal/mol, energy change 59.9 kcal/mol  ([1,3] hydrogen shift)

CCC(CO)CCl
→ C=C(CC)CO.Cl: barrier 61.1 kcal/mol, energy change 16.7 kcal/mol  (loss of hydrogen chloride)
→ C=C(CC)CCl.O: barrier 71.0 kcal/mol, energy change 9.8 kcal/mol  (loss of water)
→ CCC(Cl)CCO: barrier 72.7 kcal/mol, energy change -3.5 kcal/mol
→ C=O.CCCCCl: barrier 93.8 kcal/mol, energy change 18.3 kcal/mol  (loss of formaldehyde)
→ CCC(C)(O)CCl: barrier 103.3 kcal/mol, energy change -7.2 kcal/mol